Computed reactions and their energies (electronic energies, gas phase; ±0.8 kcal/mol)

From C[C@@H](Cl)S[C@@]1(Cl)C(=S)N=C1O

| product | reaction energy (kcal/mol) | kind |
|---|---|---|
| CC(Cl)S/C(Cl)=C(/O)N=C=S | -14.8 | ring opening |
| C[C@@H](Cl)S[C@]1(Cl)C(=O)NC1=S | -18.2 | [1,3] hydrogen shift |